O=C1C=C(O)C(=O)N1 with 8 partners: lowest computed barriers found (gas phase, no zero-point energy; relative to separate molecules; from a machine-learned potential, ±0.8 kcal/mol)

barrier and reaction energy in kcal/mol
dimethylborane → CB(C)[C@@H]1C(=O)NC(=O)[C@H]1O   5.0   -27.8
hydroxyborane → O=C1NC(OBO)C=C1O   16.4   -40.7
1,3-butadiene → O=C1NC(=O)[C@@]2(O)CC=CC[C@@H]12   21.9   -37.6
cyclopentadiene → O=C1NC(=O)[C@@]2(O)[C@@H]3C=C[C@@H](C3)[C@@H]12   21.9   -25.6
acetic acid → CC(O)(O)C1C(=O)NC(=O)C1=O   26.1   -1.5
methyl vinyl ether → CO[C@@H](C)[C@H]1C(=O)NC(=O)C1=O   26.6   -23.8
2-methoxybutadiene → COC1=CCOC2(C=C(O)C(=O)N2)C1   32.1   -7.5
imidazole → O=C1NC(=O)[C@@H]([C@@H]2CNC=N2)C1=O   32.6   -4.8